Lowest calculated barriers found (gas phase, no zero-point energy; reactants and products apart; ±0.7 kcal/mol)

C=P(C)(C)C.N=CCCl
* CP(C)(C)(C)N/C=C/Cl, barrier 15.1 kcal/mol, energy change -8.8 kcal/mol  (addition)


C=P(C)(C)C.N=CC(F)F
* CC(=N)C(F)F.CP(C)C, barrier 48.7 kcal/mol, energy change -32.9 kcal/mol